Isomers by computed energy, kJ/mol (gas phase, no zero-point energy; best shapes found; machine-learned potential, ±1.5 kJ/mol)

isomer,energy
C=CC(=C)c1ccco1,0
C1=C(c2ccco2)CC1,32
C1=C/C(=C2\CC=CO2)C1,116
C1=C[C@@H]2C(=C3CC[C@H]32)O1,335